Calculated start, saddle point and product (gas phase, electronic energies; ±0.7 kcal/mol)

C#CC(N)(F)C#COC → C#CC(=N)C#COC.F (loss of hydrogen fluoride)

15
reactant, positions in Å
C -0.296 -1.482 -2.630
C -0.427 -0.466 -1.998
C -0.585 0.782 -1.235
N -1.948 1.181 -1.226
F 0.218 1.743 -1.892
C -0.075 0.646 0.129
C 0.330 0.542 1.258
O 0.765 0.443 2.476
C 1.549 -0.744 2.704
H -0.179 -2.378 -3.185
H -2.059 2.029 -0.689
H -2.280 1.322 -2.170
H 2.412 -0.747 2.042
H 1.863 -0.696 3.740
H 0.937 -1.625 2.530

15
transition state, 39.8 kcal/mol above the reactant
C -0.221 -1.477 -2.626
C -0.503 -0.514 -1.959
C -0.898 0.483 -1.022
N -1.921 1.274 -1.283
F -0.075 1.822 -2.598
C -0.347 0.420 0.271
C 0.200 0.415 1.350
O 0.758 0.428 2.501
C 1.613 -0.714 2.767
H 0.040 -2.284 -3.266
H -2.130 1.953 -0.568
H -1.727 1.659 -2.234
H 2.327 -0.826 1.956
H 2.115 -0.488 3.699
H 0.995 -1.603 2.865

15
product, -5.4 kcal/mol relative to the reactant
C 0.163 -1.325 -2.603
C -0.164 -0.444 -1.848
C -0.545 0.594 -0.931
N -1.227 1.593 -1.366
F -2.049 1.960 -3.870
C -0.121 0.437 0.424
C 0.253 0.318 1.566
O 0.639 0.223 2.793
C 1.374 -0.987 3.084
H 0.441 -2.087 -3.288
H -1.426 2.248 -0.616
H -1.754 1.821 -2.983
H 2.249 -1.043 2.443
H 1.662 -0.910 4.124
H 0.729 -1.848 2.924

Bond lengths, start to saddle to product (Å; atoms in order): C3-F5 1.41, 2.22, 3.57; N4-H12 1.01, 1.04, 1.72; F5-H12 2.55, 1.70, 0.94


CCC(O)(CC)P(C)CF → C/C=C(/CC)P(C)CF.O (loss of water)

26
reactant, positions in Å
C 0.635 2.398 -0.712
C 1.199 0.985 -0.688
C 0.338 -0.055 0.029
O 0.365 0.299 1.408
C 0.925 -1.463 -0.168
C 2.404 -1.577 0.184
P -1.408 -0.051 -0.699
C -2.274 1.243 0.278
C -2.114 -1.510 0.172
F -1.877 -1.509 1.561
H 0.352 2.720 0.288
H -0.238 2.469 -1.361
H 1.380 3.093 -1.096
H 1.377 0.638 -1.707
H 2.161 0.996 -0.174
H -0.222 -0.306 1.873
H 0.366 -2.155 0.464
H 0.763 -1.773 -1.204
H 2.704 -2.624 0.187
H 3.036 -1.054 -0.530
H 2.594 -1.166 1.174
H -1.933 1.273 1.310
H -2.125 2.219 -0.175
H -3.340 1.018 0.256
H -1.705 -2.438 -0.221
H -3.194 -1.514 0.033

26
transition state, 70.9 kcal/mol above the reactant
C 0.627 2.341 -0.999
C 1.132 0.990 -0.532
C 0.252 -0.115 -0.354
O 0.593 0.329 1.732
C 0.785 -1.525 -0.385
C 2.288 -1.674 -0.208
P -1.533 0.061 -0.633
C -2.113 1.310 0.569
C -2.227 -1.458 0.134
F -1.945 -1.615 1.482
H 0.034 2.834 -0.231
H 0.019 2.263 -1.903
H 1.470 2.992 -1.221
H 2.103 0.709 -0.929
H 1.281 0.981 0.710
H 0.575 0.057 2.659
H 0.272 -2.095 0.387
H 0.481 -1.952 -1.349
H 2.538 -2.732 -0.137
H 2.846 -1.261 -1.046
H 2.608 -1.181 0.707
H -1.543 1.214 1.492
H -2.015 2.310 0.160
H -3.172 1.115 0.744
H -1.874 -2.342 -0.396
H -3.312 -1.401 0.023

26
product, 9.1 kcal/mol relative to the reactant
C 0.558 2.332 -1.037
C 1.022 0.948 -0.699
C 0.249 -0.147 -0.592
O 0.532 1.328 2.509
C 0.826 -1.515 -0.300
C 2.337 -1.571 -0.131
P -1.548 0.003 -0.931
C -2.149 0.956 0.521
C -2.199 -1.645 -0.442
F -1.979 -1.996 0.891
H 0.501 2.955 -0.142
H -0.423 2.330 -1.511
H 1.262 2.807 -1.718
H 2.088 0.843 -0.528
H 0.632 0.943 1.631
H 1.308 1.039 2.991
H 0.343 -1.915 0.592
H 0.539 -2.187 -1.114
H 2.648 -2.593 0.077
H 2.857 -1.236 -1.027
H 2.669 -0.949 0.702
H -1.829 0.517 1.463
H -1.784 1.979 0.464
H -3.238 0.983 0.482
H -1.776 -2.429 -1.069
H -3.279 -1.624 -0.597

Bond lengths, start to saddle to product (Å; atoms in order): C2-H15 1.09, 1.25, 2.36; C3-O4 1.42, 2.16, 3.45; O4-H15 2.49, 1.39, 0.96


O[C@H]1[C@@H]2OO[C@]12F → O=CC(O)C(=O)F

10
reactant, positions in Å
O -1.689 0.328 -0.379
C -0.393 -0.111 -0.623
C 0.619 0.916 -0.101
O 1.938 0.509 -0.453
O 1.726 -0.791 0.271
C 0.421 -0.363 0.597
F -0.038 -0.780 1.767
H -2.181 -0.379 0.047
H -0.196 -0.644 -1.545
H 0.408 1.959 0.069

10
transition state, 16.1 kcal/mol above the reactant
O -1.686 0.268 -0.317
C -0.379 -0.057 -0.633
C 0.638 0.974 -0.211
O 1.840 0.550 -0.639
O 1.728 -0.887 0.510
C 0.461 -0.387 0.564
F -0.166 -0.733 1.679
H -2.109 -0.492 0.092
H -0.192 -0.563 -1.574
H 0.481 1.968 0.180

10
product, -116.1 kcal/mol relative to the reactant
O -1.390 0.589 0.021
C -0.170 0.010 -0.360
C 0.799 1.147 -0.642
O 1.678 1.061 -1.456
O 1.511 -0.990 1.096
C 0.398 -0.886 0.725
F -0.594 -1.640 1.253
H -1.984 -0.102 0.325
H -0.252 -0.600 -1.266
H 0.621 2.055 -0.045

Changing bonds at start, saddle and product (Å; atoms numbered as listed): C3-C6 1.47, 1.58, 2.48; O4-O5 1.50, 1.84, 3.28